Computed reactant, transition state and product (gas phase, electronic energies; from a machine-learned potential, ±0.019 eV)

C/N=C(/F)OC → C.C=NC(=O)F (loss of methane)

Start (Å)
C 0.148 -1.256 -1.699
N -0.964 -0.465 -1.192
C -0.767 0.154 -0.130
F -1.732 0.908 0.395
O 0.348 0.160 0.604
C 0.412 1.039 1.733
H 1.083 -0.695 -1.699
H -0.082 -1.564 -2.714
H 0.291 -2.150 -1.092
H -0.330 0.765 2.478
H 0.264 2.070 1.427
H 1.411 0.908 2.133

Saddle point (Å), 2.90 eV above the start
C -0.153 -0.830 -1.114
N -1.441 -0.534 -0.664
C -1.440 -0.284 0.618
F -2.631 0.002 1.149
O -0.444 -0.183 1.361
C 1.241 0.967 0.563
H 0.516 0.022 -0.688
H -0.080 -0.843 -2.196
H 0.316 -1.701 -0.650
H 0.785 1.556 1.339
H 1.480 1.498 -0.350
H 1.932 0.202 0.877

Product (Å), -0.21 eV from the start
C -0.290 -1.721 -0.678
N -1.122 -0.913 -0.161
C -1.314 -1.007 1.218
F -2.608 -1.202 1.470
O -0.516 -0.875 2.083
C 1.159 1.944 -0.371
H 0.262 1.483 -0.777
H -0.083 -1.641 -1.737
H 0.225 -2.489 -0.102
H 0.891 2.554 0.487
H 1.624 2.568 -1.129
H 1.854 1.171 -0.056

Changing bonds at start, saddle and product (Å; atoms numbered as listed): C1-H7 1.09, 1.16, 3.25; O5-C6 1.43, 2.19, 4.10; C6-H7 3.90, 1.73, 1.09